Isomers, calculated energies in kJ/mol (electronic energies, gas phase; best shapes found; ±2 kJ/mol)

| isomer | energy |
|---|---|
| C=C1CC[C@H](C)CO[C@H]1CO | 0 |
| C=C(C)CO[C@H]1COC[C@@H]1C | 42 |
| C=C(C)COC(CO)C(=C)C | 62 |

| isomer | energy |
|---|---|
| C=CC(=C=S)C#N | 0 |
| CC(=S)C#CC#N | 44 |
| CC1=C(C#N)C1=S | 72 |
| C=C1C(=S)C1=C=N | 204 |